Calculated reaction energies (electronic energies, gas phase; relative to separate molecules; products apart, ions in contact; closed-shell steps only)

**CC1=C(C)CCC=C1**
- CC1=CC=CCC1C: ΔE -0.3 ± 0.3 kcal/mol
- CC1=CCCC=C1C: ΔE -0.6 ± 0.3 kcal/mol
- CC1=CC[C@@H]2C[C@]12C: ΔE 10.2 ± 0.3 kcal/mol
- CC1=C[C@@H]2C[C@@H]2[C@@H]1C: ΔE 11.9 ± 0.3 kcal/mol
- C[C@@H]1[C@H]2C=CC[C@@]12C: ΔE 13.2 ± 0.3 kcal/mol

---

**CC(=O)[NH2+]CC=O**
- CC(=O)[NH+]1CC1O: ΔE 11.2 ± 0.5 kcal/mol
- C/C(O)=[NH+]\CC=O: ΔE -10.2 ± 0.5 kcal/mol
- C/C=[O+]/C(=O)CN: ΔE 17.2 ± 0.5 kcal/mol
- C=C1[NH2+]CC(O)O1: ΔE 5.8 ± 0.5 kcal/mol
- CC(=[NH2+])OC(C)=O: ΔE -27.8 ± 0.5 kcal/mol
- CC(=O)[NH2+]/C=C/O: ΔE 10.9 ± 0.5 kcal/mol
- C1[NH2+][C@@H]2CO[C@H]1O2: ΔE 6.5 ± 0.5 kcal/mol
- C=O.C=[NH+]C(C)=O: ΔE 16.9 ± 0.5 kcal/mol
- CC1C[NH2+]C(=O)O1: ΔE -9.5 ± 0.5 kcal/mol

---

**CCSC1COC1=C=N**
- CC=S.N=CC1=CCO1: ΔE 10.1 ± 0.6 kcal/mol
- CCSC1CC(=N)C1=O: ΔE -37.5 ± 0.7 kcal/mol
- CCS.N#CC1=CCO1: ΔE -4.1 ± 0.7 kcal/mol
- C=CSCC.N=C=C=O: ΔE 15.5 ± 0.7 kcal/mol
- CCS[C@@H]1CO[C@]12C=N2: ΔE 3.2 ± 0.6 kcal/mol
- CCS[C@@H]1CO[C@@H]1C#N: ΔE -29.7 ± 0.6 kcal/mol
- CCSC1=C(C=N)OC1: ΔE -14.6 ± 0.6 kcal/mol

---

**CCC(Cl)(CC)CC**
- CC=C(CC)CC.Cl: ΔE 20.7 ± 0.6 kcal/mol
- C=C(CC)CC.CCl: ΔE 27.6 ± 0.6 kcal/mol

---

**CCC(=N)CC(C)(O)/N=C\F**
- C=C(N)CC.CC(=O)/N=C\F: ΔE 13.3 ± 0.8 kcal/mol
- C=C(CC)NC(F)/N=C(/C)O: ΔE -4.3 ± 0.8 kcal/mol
- C/C=C1\C[C@@](C)(O)N[C@H](F)N1: ΔE -10.8 ± 0.8 kcal/mol
- C=C(CC(=N)CC)/N=C\F.O: ΔE 18.8 ± 0.8 kcal/mol
- C/C=C(/N)CC(C)(O)/N=C\F: ΔE 4.5 ± 0.8 kcal/mol
- C.CCC(=N)CC(=O)/N=C\F: ΔE 9.0 ± 0.8 kcal/mol
- CC.CC(O)(CC#N)/N=C\F: ΔE 8.7 ± 0.8 kcal/mol

---

**C=C=C(F)CC.O[C@@H]1S[C@H]2CN12**
- C=C(O[C@@H]1S[C@H]2CN21)[C@H](F)CC: ΔE -31.9 ± 0.8 kcal/mol

---

**CO[C@@](C)(Br)C[Si@@H](C)F**
- Br.C=C(C[SiH](C)F)OC: ΔE 20.0 ± 0.7 kcal/mol
- Br.CO/C(C)=C/[SiH](C)F: ΔE 16.5 ± 0.7 kcal/mol
- CO[C@@H](C)[C@H](Br)[Si@@H](C)F: ΔE 5.6 ± 0.6 kcal/mol
- CBr.CC(=O)C[SiH](C)F: ΔE 0.8 ± 0.6 kcal/mol
- C/C(Br)=C\[SiH](C)F.CO: ΔE 21.3 ± 0.6 kcal/mol
- C=C(Br)C[SiH](C)F.CO: ΔE 23.0 ± 0.6 kcal/mol

---

**CC1(C#CS)CCC1=C=O**
- C[C@@]12CC[C@]1(C=O)C2=C=S: ΔE -6.0 ± 0.7 kcal/mol

---

**C/C=C1\CC1Br**
- C=C/C(Br)=C\C: ΔE -19.8 ± 0.4 kcal/mol
- CC(Br)C1=CC1: ΔE 12.2 ± 0.4 kcal/mol
- Br.C=CC1=CC1: ΔE 30.7 ± 0.5 kcal/mol
- Br.CC=C1C=C1: ΔE 38.6 ± 0.5 kcal/mol
- CC#CCCBr: ΔE -9.3 ± 0.4 kcal/mol

---

**C=C1CC1(C)C.O=C1NC1(F)Cl**
- CC1(C)C=C1C[C@@]1(O)N[C@]1(F)Cl: ΔE -10.5 ± 0.8 kcal/mol
- CC1(C)C[C@@]1(C)N1C(=O)[C@]1(F)Cl: ΔE -36.6 ± 0.8 kcal/mol

---

**CCC(C)(F)C(O)(O)NC**
- CCC(C)(F)C(=O)NC.O: ΔE -10.3 ± 0.7 kcal/mol
- CCC(C)(F)C(=O)O.CN: ΔE 0.8 ± 0.7 kcal/mol
- C=C(CC)C(O)(O)NC.F: ΔE 17.8 ± 0.7 kcal/mol
- CCC(C)(F)/C(O)=N/C.O: ΔE 10.0 ± 0.7 kcal/mol
- C/C=C(\C)C(O)(O)NC.F: ΔE 15.0 ± 0.7 kcal/mol

---

**N/C=C1/OC(N)CCC1=O**
- N=CCCC(=O)C(=O)CN: ΔE 10.1 ± 0.7 kcal/mol
- N=CCCC(=O)/C(O)=C\N: ΔE 12.2 ± 0.7 kcal/mol
- N/C=C/CC(=O)/C(O)=C\N: ΔE 13.7 ± 0.7 kcal/mol
- N/[C-]=C1/[OH+]C(N)CCC1=O: ΔE 69.7 ± 0.7 kcal/mol
- N/C=C/OC1CCC(=O)N1: ΔE 0.3 ± 0.7 kcal/mol